Computed barriers and reaction energies (gas phase, electronic energies; products apart; machine-learned potential, ±2 kJ/mol)

ClCCN/C(=N/C=[S:2])[CH3:1] → ClCCNC(/N=C\[SH:2])=[CH2:1] ([1,5] hydrogen shift): broken C1–H3; formed S2–H3; barrier 119 kJ/mol, ΔE 66 kJ/mol

ClCCN/[C:2](=N/C=[S:3])[CH3:1] → ClCCN[CH:2]1N=C[S:3][CH2:1]1 (rearrangement): broken C1–H4; formed C1–S3, C2–H4; barrier 276 kJ/mol, ΔE -3 kJ/mol

C[C@H:1]1[C@H:2]([Br:3])[C:4]1(F)F → C/[CH:1]=[CH:2]/[C:4](F)(F)[Br:3] (rearrangement): broken C1–C4, C2–Br3; formed Br3–C4; barrier 181 kJ/mol, ΔE -61 kJ/mol

FC1(F)[C@@H:2]([CH3:1])[C@@H:3]1Br → FC(F)([CH:2]=[CH2:1])[CH2:3]Br (rearrangement): broken C1–H4, C2–C3; formed C3–H4; barrier 252 kJ/mol, ΔE -62 kJ/mol

C[C@@H:1]1C(F)(F)[C@H:2]1[Br:3] → C[C:1]1=[CH:2]C1(F)F.[BrH:3] (loss of hydrogen bromide): broken C1–H4, C2–Br3; formed Br3–H4; barrier 315 kJ/mol, ΔE 117 kJ/mol

C[C@H:1]1[C@H](Br)[C:2]1(F)[F:3] → C[C:1]1=[C:2](F)C1Br.[FH:3] (loss of hydrogen fluoride): broken C1–H4, C2–F3; formed F3–H4; barrier 349 kJ/mol, ΔE 142 kJ/mol

C[C@H]1[C@H:1](Br)[C:2]1(F)[F:3] → CC1[C:1](Br)=[C:2]1F.[FH:3] (loss of hydrogen fluoride): broken C1–H4, C2–F3; formed F3–H4; barrier 354 kJ/mol, ΔE 184 kJ/mol

C[C@H]1[C@H:1]([Br:2])[C:3]1(F)[F:4] → C[C@H]1[C@@H:1]([F:4])[C@:3]1(F)[Br:2] (rearrangement): broken C1–Br2, C3–F4; formed C1–F4, Br2–C3; barrier 390 kJ/mol, ΔE 33 kJ/mol